[3,3] sigmatropic shift: 6 computed examples (gas phase, no zero-point energy; closed-shell steps only)

barrier, reaction energy in kcal/mol
- OCC=C=COc1ccccc1 → C#C[C@H](CO)[C@@H]1C=CC=CC1=O: 41.3 ± 0.5, 10.3 ± 0.5
- C=CCCC(O)=S → C=CCSC(=C)O: 39.1 ± 0.5, 16.2 ± 0.5
- PCC#CC(OC=S)[SiH]1C=C1 → O=CSC(=C=C[SiH]1C=C1)CP: 29.5 ± 0.8, -17.6 ± 0.8
- O=[N+]([O-])CC=C=CCO → C#CC(CO)O[N+](=C)[O-]: 53.0 ± 0.7, 26.1 ± 0.6
- C=C1NN(C)C(=S)C1(C)S → C/N=C1\SCC(=N)C1(C)S: 55.0 ± 2.2, -19.5 ± 0.7
- C=CCC=C=CC1CC1 → C#CC(CC=C)C1CC1: 35.8 ± 0.4, 1.8 ± 0.4